Computed reactant, transition state and product (electronic energies, gas phase; ±3 kJ/mol)

C=[N+]([O-])[O-].OCCC1CO1 → O=[N+]([O-])CC(C[O-])CCO

Start (Å)
C 1.48 0.03 2.57
O 1.59 1.41 2.23
C 1.08 0.49 1.25
C -0.36 0.63 0.85
C -0.56 1.76 -0.16
O -1.82 1.66 -0.79
H 0.72 -0.20 3.30
H 2.43 -0.49 2.70
H 1.76 0.31 0.42
H -0.98 0.79 1.74
H -0.66 -0.29 0.37
H -0.52 2.73 0.35
H 0.24 1.71 -0.89
H -1.77 0.83 -1.32
C -0.38 -2.62 -2.27
N -0.45 -1.31 -2.07
O -1.61 -0.73 -2.09
O 0.60 -0.61 -1.86
H -1.29 -3.15 -2.44
H 0.60 -3.06 -2.26

Saddle point (Å), 107 kJ/mol above the start
C 1.06 -0.80 1.94
O 1.36 0.47 2.38
C 0.66 -0.12 0.70
C -0.68 0.56 0.62
C -0.68 1.81 -0.27
O -1.84 1.91 -1.07
H 0.23 -1.30 2.46
H 1.90 -1.49 1.83
H 1.47 0.27 0.11
H -1.01 0.78 1.63
H -1.40 -0.13 0.17
H -0.64 2.71 0.35
H 0.21 1.80 -0.91
H -1.80 1.13 -1.65
C 0.41 -1.65 -0.83
N 0.06 -0.87 -1.89
O -1.18 -0.66 -2.12
O 0.95 -0.27 -2.54
H -0.39 -2.26 -0.44
H 1.42 -2.00 -0.85

Product (Å), -24 kJ/mol from the start
C 0.98 -0.87 1.87
O 1.14 0.01 2.84
C 0.64 -0.20 0.49
C -0.62 0.64 0.62
C -0.78 1.78 -0.40
O -2.04 1.80 -1.05
H 0.14 -1.61 2.03
H 1.88 -1.51 1.66
H 1.49 0.44 0.24
H -0.59 1.03 1.64
H -1.50 -0.01 0.54
H -0.69 2.74 0.10
H 0.02 1.73 -1.15
H -2.09 0.98 -1.56
C 0.53 -1.31 -0.55
N 0.23 -0.79 -1.91
O -0.95 -0.72 -2.26
O 1.16 -0.42 -2.61
H -0.29 -1.98 -0.30
H 1.47 -1.84 -0.64

Bond lengths, start to saddle to product (Å; atoms in order): O2–C3 1.45, 1.92, 2.42; C3–C15 4.91, 2.18, 1.52